Computed reactions, easiest found (gas phase, no zero-point energy; ±0.7 kcal/mol)

Reactions of C=C1OC(CC)NB(N)S1

| product | barrier (kcal/mol) | reaction energy (kcal/mol) | kind |
|---|---|---|---|
| CC/C=N/B(N)SC(C)=O | 39.8 | +4.0 |  |
| CCC1CC(=O)SB(N)N1 | 41.8 | -22.0 | [1,3] shift of a group |
| C=C(O)SB(N)/N=C/CC | 42.5 | +16.1 |  |
| C=C(O)SB(N)/N=C\CC | 44.0 | +17.1 |  |
| CCC1N[B-](=N)[S+]=C(C)O1 | 74.4 | +40.2 | [1,5] hydrogen shift |
| C#CSB(N)NC(O)CC | 82.2 | +26.5 |  |